Calculated reactions, lowest barriers found (electronic energies, gas phase; relative to separate molecules; products apart, ions in contact; closed-shell steps only; from a machine-learned potential)

{
 "reactant": "C/C(O)=C1\\C=CSC1",
 "reactions_kj_mol": [
  {
   "product": "CC(=O)c1ccsc1.[H][H]",
   "barrier": 211,
   "reaction_energy": 26,
   "error": 2,
   "type": "loss of hydrogen"
  },
  {
   "product": "CC(=O)C1C=CSC1",
   "barrier": 264,
   "reaction_energy": -21,
   "error": 2,
   "type": "[1,3] hydrogen shift"
  },
  {
   "product": "CC(=O)C1=CCSC1",
   "barrier": 323,
   "reaction_energy": -33,
   "error": 2,
   "type": "[1,5] hydrogen shift"
  },
  {
   "product": "C=C(O)C1=CCSC1",
   "barrier": 333,
   "reaction_energy": 20,
   "error": 2,
   "type": "[1,5] hydrogen shift"
  },
  {
   "product": "C=C=C1C=CSC1.O",
   "barrier": 350,
   "reaction_energy": 131,
   "error": 2,
   "type": "loss of water"
  },
  {
   "product": "C.O=C=C1C=CSC1",
   "barrier": 382,
   "reaction_energy": 88,
   "error": 2,
   "type": "loss of methane"
  }
 ]
}

---

{
 "reactant": "C1COC2=C(C1)CCOC2",
 "reactions_kj_mol": [
  {
   "product": "C=C.C=C1CCOCC1=O",
   "barrier": 227,
   "reaction_energy": 129,
   "error": 2,
   "type": "retro-[4+2] cycloaddition"
  },
  {
   "product": "C=C1CCCOC1=C.C=O",
   "barrier": 234,
   "reaction_energy": 146,
   "error": 2,
   "type": "retro-[4+2] cycloaddition"
  },
  {
   "product": "C=CCC1CCOCC1=O",
   "barrier": 293,
   "reaction_energy": 29,
   "error": 2
  },
  {
   "product": "C=CCC1=C(O)COCC1",
   "barrier": 333,
   "reaction_energy": 59,
   "error": 2
  },
  {
   "product": "C=COC1COCCC1=C",
   "barrier": 396,
   "reaction_energy": 103,
   "error": 2
  }
 ]
}

---

{
 "reactant": "C#CSC#CF",
 "reactions_kj_mol": [
  {
   "product": "FC1=C=[S+][C-]=C1",
   "barrier": 236,
   "reaction_energy": 7,
   "error": 9,
   "type": "ring closure (ring of 5)"
  },
  {
   "product": "F/C=C1C2=S\\1#C2",
   "barrier": 313,
   "reaction_energy": 109,
   "error": 2
  }
 ]
}

---

{
 "reactant": "CPC1=CCO1.O=CC(O)C=O",
 "reactions_kj_mol": [
  {
   "product": "C/P=C1\\OC[C@H]1OC[C@H](O)C=O",
   "barrier": 134,
   "reaction_energy": -63,
   "error": 4,
   "type": "addition"
  },
  {
   "product": "CP[C@]1([C@@H](O)[C@H](O)C=O)C=CO1",
   "barrier": 146,
   "reaction_energy": -78,
   "error": 4,
   "type": "addition"
  },
  {
   "product": "CP[C@H]1OC[C@@H]1C(=O)[C@H](O)C=O",
   "barrier": 151,
   "reaction_energy": -131,
   "error": 4,
   "type": "addition"
  }
 ]
}

---

{
 "reactant": "BrC1=CNOC1.FC1OC=C1Br",
 "reactions_kj_mol": [
  {
   "product": "F[C@H]1O[C@H]([C@]2(Br)C=NOC2)[C@H]1Br",
   "barrier": 88,
   "reaction_energy": -234,
   "error": 4,
   "type": "addition"
  },
  {
   "product": "F[C@H]1OC[C@]1(Br)[C@@]1(Br)C=NOC1",
   "barrier": 96,
   "reaction_energy": -223,
   "error": 4,
   "type": "addition"
  },
  {
   "product": "F[C@H]1O[C@H]([C@@H]2NOC=C2Br)[C@H]1Br",
   "barrier": 126,
   "reaction_energy": -171,
   "error": 4,
   "type": "addition"
  },
  {
   "product": "F[C@H]1OC[C@]1(Br)[C@]1(Br)C=NOC1",
   "barrier": 127,
   "reaction_energy": -219,
   "error": 4,
   "type": "addition"
  }
 ]
}

---

{
 "reactant": "C=C1NC1(F)CCN",
 "reactions_kj_mol": [
  {
   "product": "C=[C-]/[NH+]=C(/F)CCN",
   "barrier": 201,
   "reaction_energy": 133,
   "error": 2,
   "type": "ring opening"
  },
  {
   "product": "C=C1N=C1CCN.F",
   "barrier": 234,
   "reaction_energy": 68,
   "error": 2,
   "type": "loss of hydrogen fluoride"
  },
  {
   "product": "C[C@]12NCC[C@@]1(F)N2",
   "barrier": 262,
   "reaction_energy": -99,
   "error": 2
  },
  {
   "product": "C=C1N/C1=C/CN.F",
   "barrier": 265,
   "reaction_energy": 103,
   "error": 2,
   "type": "loss of hydrogen fluoride"
  },
  {
   "product": "C=CC1(F)NC1=C.N",
   "barrier": 285,
   "reaction_energy": 72,
   "error": 2,
   "type": "loss of ammonia"
  },
  {
   "product": "C=C/N=C(/F)CCN",
   "barrier": 306,
   "reaction_energy": -101,
   "error": 2
  }
 ]
}

---

{
 "reactant": "CN/C(CCl)=C(/C)O",
 "reactions_kj_mol": [
  {
   "product": "C=C(O)C(=C)NC.Cl",
   "barrier": 156,
   "reaction_energy": 72,
   "error": 2,
   "type": "loss of hydrogen chloride"
  },
  {
   "product": "CNC(CCl)C(C)=O",
   "barrier": 305,
   "reaction_energy": -15,
   "error": 2
  }
 ]
}

---

{
 "reactant": "COC1CC1=S.O=c1occoc1=O",
 "reactions_kj_mol": [
  {
   "product": "CO[C@H]1C=C1S[C@]1(O)OC=COC1=O",
   "barrier": 130,
   "reaction_energy": -9,
   "error": 4,
   "type": "addition"
  },
  {
   "product": "CO[C@H]1C=C1S[C@@H]1COC(=O)C(=O)O1",
   "barrier": 163,
   "reaction_energy": -59,
   "error": 4,
   "type": "addition"
  },
  {
   "product": "COC1=C([S-])C1.O=c1occoc1=[OH+]",
   "barrier": 208,
   "reaction_energy": 176,
   "error": 9,
   "type": "hydrogen transfer between molecules"
  },
  {
   "product": "COC1=C(SOC2OC=COC2=O)C1",
   "barrier": 222,
   "reaction_energy": 94,
   "error": 4,
   "type": "addition"
  },
  {
   "product": "CO[C@H]1C=C1SO[C@H]1OC=COC1=O",
   "barrier": 240,
   "reaction_energy": 84,
   "error": 4,
   "type": "addition"
  }
 ]
}

---

{
 "reactant": "O=C=C1OCC/C1=C/O",
 "reactions_kj_mol": [
  {
   "product": "O=CC1=C(C=O)OCC1",
   "barrier": 83,
   "reaction_energy": -100,
   "error": 2,
   "type": "[1,5] hydrogen shift"
  },
  {
   "product": "O=CC1=COCC1.[C-]#[O+]",
   "barrier": 159,
   "reaction_energy": -101,
   "error": 2,
   "type": "loss of carbon monoxide"
  }
 ]
}

---

{
 "reactant": "C[C@](O)([SiH3])[C@@](C)(N)CO",
 "reactions_kj_mol": [
  {
   "product": "C[C@@H](O)[C@@](C)(N)CO[SiH3]",
   "barrier": 222,
   "reaction_energy": -106,
   "error": 3
  },
  {
   "product": "C[C@@H]([SiH2]O)[C@@](C)(N)CO",
   "barrier": 230,
   "reaction_energy": -172,
   "error": 3
  },
  {
   "product": "C[C@](N)(CO)[C@@]1(C)O[SiH2]1.[H][H]",
   "barrier": 262,
   "reaction_energy": 75,
   "error": 3,
   "type": "loss of hydrogen"
  },
  {
   "product": "C=C([SiH3])C(C)(N)CO.O",
   "barrier": 290,
   "reaction_energy": 43,
   "error": 3,
   "type": "loss of water"
  },
  {
   "product": "C=C(CO)C(C)(O)[SiH3].N",
   "barrier": 335,
   "reaction_energy": 81,
   "error": 3,
   "type": "loss of ammonia"
  },
  {
   "product": "CC(=O)[SiH3].CC(N)CO",
   "barrier": 389,
   "reaction_energy": 63,
   "error": 3
  },
  {
   "product": "C=O.C[C@@H](N)[C@@](C)(O)[SiH3]",
   "barrier": 411,
   "reaction_energy": 87,
   "error": 3,
   "type": "loss of formaldehyde"
  }
 ]
}

---

{
 "reactant": "C[C@H]1N[C@@]1(F)Br",
 "reactions_kj_mol": [
  {
   "product": "CC(Br)C(=N)F",
   "barrier": 181,
   "reaction_energy": -110,
   "error": 9
  },
  {
   "product": "Br.CC1N=C1F",
   "barrier": 207,
   "reaction_energy": 110,
   "error": 2,
   "type": "loss of hydrogen bromide"
  },
  {
   "product": "C[C@]1(Br)N[C@H]1F",
   "barrier": 444,
   "reaction_energy": -2,
   "error": 2
  }
 ]
}

---

{
 "reactant": "N#CC1=NCNC1O",
 "reactions_kj_mol": [
  {
   "product": "N#C/C(C=O)=N/CN",
   "barrier": 171,
   "reaction_energy": 58,
   "error": 2
  },
  {
   "product": "N#CC1=NCN=C1.O",
   "barrier": 221,
   "reaction_energy": 16,
   "error": 2,
   "type": "loss of water"
  },
  {
   "product": "N#C/C=N/CNC=O",
   "barrier": 251,
   "reaction_energy": -16,
   "error": 2
  },
  {
   "product": "C=NC(C#N)C(=N)O",
   "barrier": 272,
   "reaction_energy": 9,
   "error": 2
  },
  {
   "product": "N#Cc1c[nH]cn1.O",
   "barrier": 286,
   "reaction_energy": -70,
   "error": 2,
   "type": "loss of water"
  },
  {
   "product": "C=NC(O)C(=N)C#N",
   "barrier": 314,
   "reaction_energy": 49,
   "error": 9
  },
  {
   "product": "N#C[C@]12NCN[C@H]1O2",
   "barrier": 324,
   "reaction_energy": 78,
   "error": 2
  }
 ]
}